NCCS with 6 partners: lowest calculated barriers found (gas phase, electronic energies; reactants and products apart; closed-shell steps only)

formonitrile oxide: NCCS/C=N\O, barrier 67 ± 2 kJ/mol, ΔE -138 ± 2 kJ/mol
phosphine: CCS.NP, barrier 405 ± 8 kJ/mol, ΔE -42 ± 1 kJ/mol
hydroxyborane: NCCS[BH2-][OH2+], barrier 85 ± 2 kJ/mol, ΔE -27 ± 2 kJ/mol
imidazole: NCCSC1C=NCN1, barrier 186 ± 3 kJ/mol, ΔE 29 ± 3 kJ/mol
methyl vinyl ether: COC(C)SCCN, barrier 156 ± 3 kJ/mol, ΔE -86 ± 2 kJ/mol
formic acid: OC(O)NCCS, barrier 147 ± 2 kJ/mol, ΔE -4 ± 2 kJ/mol